Calculated reactions, lowest barriers found (gas phase, no zero-point energy; reactants and products apart; closed-shell steps only; machine-learned potential)

Reactions of C1=C2COC2N1.Cl[C@H]1[C@H]2CO[C@@H]12
→ C1=N[C@H]2OC[C@@H]12.Cl[C@H]1[C@H]2CO[C@@H]12: ΔE -30.8 ± 0.8 kcal/mol; Ea = 56.5 ± 0.8 kcal/mol

Reactions of CC(C)CC1(Br)CN1Cl
→ C=NC(Cl)(Br)CC(C)C: ΔE -31.6 ± 0.6 kcal/mol; Ea = 36.3 ± 0.6 kcal/mol
→ CC(C)C/C(CBr)=N\Cl: ΔE -24.2 ± 0.6 kcal/mol; Ea = 46.0 ± 2.1 kcal/mol
→ Br.CC(C)/C=C1\CN1Cl: ΔE 27.1 ± 0.6 kcal/mol; Ea = 50.9 ± 0.6 kcal/mol
→ CC(C)CC(Br)/C=N/Cl: ΔE -21.5 ± 0.6 kcal/mol; Ea = 52.0 ± 2.1 kcal/mol
→ CC(C)CC1=NC1.ClBr: ΔE 13.7 ± 0.7 kcal/mol; Ea = 55.0 ± 2.1 kcal/mol

Reactions of C/C(C=O)=N/CN
→ CC1=NCNC1O: ΔE -14.4 ± 0.5 kcal/mol; Ea = 25.0 ± 0.5 kcal/mol
→ C/C(=C/[O-])NC=[NH2+]: ΔE 6.7 ± 0.5 kcal/mol; Ea = 57.0 ± 0.5 kcal/mol
→ C=C(C=O)NCN: ΔE -6.0 ± 0.5 kcal/mol; Ea = 66.7 ± 0.5 kcal/mol
→ C=NC(C)(N)C=O: ΔE -2.4 ± 0.5 kcal/mol; Ea = 67.2 ± 0.6 kcal/mol

Reactions of CC1SC/C(=N/N)C1=O
→ CC1SCC(N=N)=C1O: ΔE 10.1 ± 0.6 kcal/mol; Ea = 12.8 ± 0.6 kcal/mol
→ C=C(N=N)C(=O)C(C)S: ΔE 29.9 ± 0.7 kcal/mol; Ea = 61.0 ± 2.1 kcal/mol
→ CC1SC=C(NN)C1=O: ΔE 4.0 ± 0.6 kcal/mol; Ea = 75.7 ± 0.6 kcal/mol
→ CC1=C(O)/C(=N\N)CS1: ΔE 6.0 ± 0.6 kcal/mol; Ea = 76.0 ± 0.6 kcal/mol